Easiest reactions found, calculated (gas phase, electronic energies; relative to separate molecules; products apart, ions in contact; closed-shell steps only)

product, reaction energy, barrier (kcal/mol)

[NH2+]=C1C=C([BH2-]Cl)CC1
BC1=CC(=N)CC1.Cl	+30.4 ± 0.6	39.2 ± 0.6  (loss of hydrogen chloride)
BC1=CC(N)=CC1.Cl	+30.0 ± 0.6	40.5 ± 0.7  (loss of hydrogen chloride)
N[C@@]12CC[C@]1(BCl)C2	+7.6 ± 0.6	73.9 ± 2.1
BC1=CC(N)C=C1.Cl	+40.0 ± 0.6	75.4 ± 0.6  (loss of hydrogen chloride)
CC/C([BH2-]Cl)=C\C#[NH+]	+34.9 ± 0.6	94.7 ± 0.6
CC1CSSN1.COC(O)(O)Br
CC1CSS[NH2+]1.COC(=O)O.[Br-]	-26.3 ± 0.9	6.3 ± 0.9  (loss of bromide)
CC(N)(S)C#CF
CC([NH3+])([S-])C#CF	+21.7 ± 0.5	31.3 ± 0.5  ([1,3] hydrogen shift)
C/C(N)=C(\S)[C]F	-2.5 ± 0.5	32.0 ± 0.5  ([1,2] shift of a group)
CC(N)=C=C(F)S	-21.3 ± 0.5	36.9 ± 0.5  ([1,3] shift of a group)
CC(=N)C#CF.S	+11.2 ± 0.5	38.1 ± 0.5  (loss of hydrogen sulfide)
CC1(S)[C-]=C(F)[NH2+]1	+33.8 ± 0.5	43.9 ± 0.5  (ring closure (ring of 4))
C#CF.CC(N)=S	+3.8 ± 0.5	59.7 ± 0.5
C.NC(=S)C#CF	+1.6 ± 0.5	78.8 ± 0.5  (loss of methane)
C=C1[C@@H](N)[C@]1(C)F
C=C/C(N)=C(/C)F	-25.6 ± 0.5	66.0 ± 0.5
C=C1C(C)=C1N.F	+15.5 ± 0.5	71.1 ± 0.5  (loss of hydrogen fluoride)
C=C1[C@H](F)[C@@]1(C)N	+1.8 ± 0.5	80.5 ± 0.5
C=C(O)/N=C(/Cl)PO
C/C(O)=N\C(Cl)=[PH+]/[O-]	-1.1 ± 0.6	16.9 ± 0.6  ([1,6] hydrogen shift)
C=C(Cl)CCl
ClC1(Cl)CC1	+11.1 ± 0.3	70.2 ± 2.1
C/C(Cl)=C/Cl	-1.6 ± 0.3	76.1 ± 0.4  ([1,3] hydrogen shift)
C=C=CCl.Cl	+32.2 ± 0.3	77.0 ± 0.3  (loss of hydrogen chloride)
C#CCCl.Cl	+33.1 ± 0.3	77.2 ± 0.3  (loss of hydrogen chloride)
C=CC(Cl)Cl	+3.5 ± 0.3	99.3 ± 0.3
NC1(Cl)C=C(Cl)O1
N/C(Cl)=C/C(=O)Cl	-35.1 ± 0.5	5.0 ± 0.5  (ring opening)
NC1=CC(Cl)(Cl)O1	-0.9 ± 0.5	39.1 ± 0.5  ([1,3] shift of a group)
CC1=NCC1C(C)(C)C
C=N/C(C)=C/C(C)(C)C	+3.5 ± 0.6	36.7 ± 0.6  (ring opening)
C=C(C)C.CC1=CCN1	+34.6 ± 0.6	64.1 ± 0.6
C=C1NCC1C(C)(C)C	+5.5 ± 0.6	74.5 ± 0.6  ([1,3] hydrogen shift)